Easiest reactions found, calculated (gas phase, no zero-point energy; relative to separate molecules; products apart, ions in contact; closed-shell steps only; from a machine-learned potential, ±0.6 kcal/mol)

**CC(=O)Nc1ccccc1.[CH2-][S+](C)C**
  C/C([O-])=N/c1ccccc1.C[S+](C)C   ΔE -3 kcal/mol; activation energy 3 kcal/mol
  [CH2-][S+](C)CC1C=CCC(NC(C)=O)=C1   ΔE +12 kcal/mol; activation energy 73 kcal/mol

---

**C/C=C(/Cl)CS.NCC1CN=N1**
  C[C@@H]([C@@H](Cl)CS)N1CC(CN)=N1   ΔE -22 kcal/mol; activation energy 36 kcal/mol

---

**C=NC(C)(O)S.CS/C=C(\C)Cl**
  C=N[C@@](C)(S)O[C@@H](SC)[C@H](C)Cl   ΔE -12 kcal/mol; activation energy 50 kcal/mol
  C=C(Cl)[C@@H](SC)N(C)[C@@](C)(O)S   ΔE -10 kcal/mol; activation energy 51 kcal/mol

---

**CC(=O)CC#N.CCCNCO**
  CCCNCOC(C)(O)CC#N   ΔE -12 kcal/mol; activation energy 32 kcal/mol
  CCCNCOC(=N)CC(C)=O   ΔE -11 kcal/mol; activation energy 55 kcal/mol

---

**CS/C(N)=C/O.FC1(C=S)C=C1**
  CSC(=N)[C@@H](O)[C@H](S)C1(F)C=C1   ΔE -28 kcal/mol; activation energy 7 kcal/mol
  CS[C@@](N)(C=O)[C@H]1C[C@@]1(F)C=S   ΔE -43 kcal/mol; activation energy 21 kcal/mol
  CSC(=N)[C@@H](O)[C@@H]1C[C@@]1(F)C=S   ΔE -48 kcal/mol; activation energy 26 kcal/mol
  CS[C@@](N)(C=S)[C@@H](O)C1(F)C=C1   ΔE -19 kcal/mol; activation energy 42 kcal/mol

---

**CC(C)C(O)(O)C=O**
  CC(C)C(=O)C=O.O   ΔE +11 kcal/mol; activation energy 44 kcal/mol
  CC(C)C(O)C(=O)O   ΔE -17 kcal/mol; activation energy 46 kcal/mol
  CC(C)C(=O)O.[C-]#[O+].[H][H]   ΔE +10 kcal/mol; activation energy 60 kcal/mol
  CC(C)=C(O)C=O.O   ΔE +10 kcal/mol; activation energy 72 kcal/mol
  CC(C)C(O)=C=O.O   ΔE +31 kcal/mol; activation energy 79 kcal/mol
  CCC.O=CC(=O)O   ΔE +6 kcal/mol; activation energy 88 kcal/mol

---

**CC1BN(CF)C1**
  C=[N+]1CC(C)[BH-]1F   ΔE -18 kcal/mol; activation energy 29 kcal/mol
  BN(CF)CC=C   ΔE +4 kcal/mol; activation energy 43 kcal/mol
  BC(C)C/N=C/F   ΔE +31 kcal/mol; activation energy 50 kcal/mol
  CC1[BH2-][N+](CF)=C1   ΔE +24 kcal/mol; activation energy 63 kcal/mol

---

**NC1=NOCC1.OCC(S)CS**
  N[C@@]1(OC[C@@H](S)CS)CCON1   ΔE -4 kcal/mol; activation energy 39 kcal/mol

---

**CC[C@@H](Cl)[C@](C)(N)O**
  CCC(Cl)C(C)=O.N   ΔE +11 kcal/mol; activation energy 46 kcal/mol
  CCC(Cl)C(C)=N.O   ΔE +15 kcal/mol; activation energy 59 kcal/mol
  CC/C(Cl)=C(\C)N.O   ΔE +16 kcal/mol; activation energy 59 kcal/mol
  C=C(N)C(Cl)CC.O   ΔE +18 kcal/mol; activation energy 64 kcal/mol
  CC[C-](Cl)C(C)([NH3+])O   ΔE +62 kcal/mol; activation energy 75 kcal/mol
  C.CCC(Cl)C(N)=O   ΔE -2 kcal/mol; activation energy 84 kcal/mol
  CC(=N)O.CCCCl   ΔE +12 kcal/mol; activation energy 92 kcal/mol

---

**CSC(=O)CO.FC1(Cl)COC1**
  CSC(=O)COCOCC(F)Cl   ΔE -22 kcal/mol; activation energy 65 kcal/mol

---

**CNC(F)(NC)OC**
  C/N=C(/NC)OC.F   ΔE +11 kcal/mol; activation energy 22 kcal/mol
  C/N=C(\NC)OC.F   ΔE +8 kcal/mol; activation energy 23 kcal/mol
  CF.CNC(=O)NC   ΔE -8 kcal/mol; activation energy 61 kcal/mol
  CNC.CNC(=O)F   ΔE -7 kcal/mol; activation energy 66 kcal/mol

---

**O=NOC1=CCC1**
  C=CC(=C)ON=O   ΔE -9 kcal/mol; activation energy 35 kcal/mol